Calculated relative energies of isomers, kcal/mol (gas phase, no zero-point energy; best shapes found; ±0.5 kcal/mol)

| isomer | energy |
|---|---|
| CC1=CCCC(C)(N)C1=S | 0.0 |
| CC1=C(S)C(C)(N)CC=C1 | 5.1 |
| CC1=CCCC(=N)CC1S | 9.2 |
| CC/C=C(/C)C(=S)C(C)=N | 21.5 |
| CC1=C([S-])[C@]2(C)CC[C@H]1[NH2+]2 | 25.9 |
| CC(=N)CC/C=C(/C)[C]S | 66.5 |

| isomer | energy |
|---|---|
| ClC1CCC(Br)=N1 | 0.0 |
| ClC1CN=C(Br)C1 | 1.0 |
| ClC1CCN=C1Br | 2.5 |
| C=N/C(Br)=C\CCl | 21.5 |
| ClCC1CC(Br)=N1 | 22.2 |
| ClCC1CN=C1Br | 24.3 |
| C=NC(Br)/C=C\Cl | 24.4 |
| ClC1C=[NH+][C-](Br)C1 | 36.6 |
| Cl[C@H]1CN2[C@@H]1[C@H]2Br | 44.6 |
| Cl[C@H]1CN2[C@H]1[C@@H]2Br | 44.9 |